[1,3] hydrogen shift: 11 computed examples (gas phase, no zero-point energy; closed-shell steps only)

barrier, reaction energy in kJ/mol
C=CCC(=N)O>>C=CCC(N)=O  146 ± 2  -46 ± 2
N=C(O)CC1CCC1>>N/C(O)=C/C1CCC1  371 ± 2  52 ± 2
CCC(=N)/C(N)=C\O>>CCC(=N)C(=N)CO  305 ± 2  16 ± 2
CCCC(Cl)CC(C)=O>>C=C(O)CC(Cl)CCC  295 ± 3  47 ± 3
CS(=O)(=O)CC(=N)O>>C=S(=O)(O)CC(=N)O  273 ± 2  197 ± 2
COC(=O)CC(=N)O>>COC(=O)/C=C(\N)O  266 ± 2  -6 ± 2
N=C(O)CO>>NC(=O)CO  149 ± 1  -53 ± 1
CC1(C)CCCBC1=O>>CC1(C)CCCB=C1O  335 ± 3  148 ± 3
CN1CCC2=CC1(O)CN2>>CN1CCC2=NCC1(O)C2  278 ± 9  -69 ± 3
CCC1=CCC(=C=O)C1>>CCC1=CC=C(C=O)C1  290 ± 2  -46 ± 2
C[BH2-]N/C=[NH+]\C(C)=O>>C[BH2-]/[NH+]=C/N=C(\C)O  176 ± 2  26 ± 2